Calculated reactions (gas phase, no zero-point energy; closed-shell steps only; machine-learned potential)

Reactant: CCC1(C)N=NCC1(C)C
Product: C=C(C)C.CCC(C)=[N+]=[N-]
Barrier: 53 ± 1 kcal/mol

Reactant: CCC1(C)N=NCC1(C)C
Product: CCC1(C)N=[NH+][CH-]C1(C)C
Barrier: 67 ± 1 kcal/mol

Reactant: CCC1(C)N=NCC1(C)C
Product: C.CCC1=NN=CC1(C)C
Barrier: 73 ± 1 kcal/mol

Reactant: CCC1(C)N=NCC1(C)C
Product: CC.CC1=NN=CC1(C)C
Barrier: 74 ± 2 kcal/mol

Reactant: COC1=CNCC(C)C1
Product: COC1=C[NH2+]C[C-](C)C1
Barrier: 78 ± 1 kcal/mol

Reactant: COC1=CNCC(C)C1
Product: C=C(C)CC(C=N)OC
Barrier: 83 ± 1 kcal/mol

Reactant: COC1=CNCC(C)C1
Product: C=N/C=C(\CCC)OC
Barrier: 89 ± 2 kcal/mol